Calculated reactions, lowest barriers found (gas phase, no zero-point energy; relative to separate molecules)

product, barrier, reaction energy (kcal/mol)

FC(F)(F)C1=CCC1.O=P(O)(O)O
O=P(O)(O)OC1(C(F)(F)F)CCC1	29.5 ± 0.9	-19.1 ± 0.9  (addition)
OP(O)(O)(O)C1(C(F)(F)F)C=CC1	49.2 ± 1.0	24.6 ± 0.9  (addition)
O[PH](O)(O)OC1(C(F)(F)F)C=CC1	82.5 ± 0.9	35.2 ± 0.9  (addition)

C1=CCC1.O=P(O)(O)O
O=P(O)(O)OC1CCC1	26.3 ± 0.6	-20.8 ± 0.6  (addition)
OP1(O)(O)OC2CCC21	46.3 ± 0.7	11.5 ± 0.6  ([2+2] cycloaddition)
OP(O)(O)(O)C1C=CC1	56.5 ± 0.6	19.6 ± 0.6  (addition)

[SiH3]C1=CCC1.c1ccncc1
[SiH3][C@]12CC[C@H]1[C@@H]1C=C[C@H]2C=N1	26.8 ± 0.8	-7.9 ± 0.8  ([4+2] cycloaddition)
[SiH3][C@]12CC[C@H]1[C@@H]1C=C[C@H]2N=C1	27.0 ± 0.8	-7.9 ± 0.8  ([4+2] cycloaddition)
[SiH3][C@]12CC[C@H]1[C@H]1C=C[C@@H]2N=C1	27.1 ± 0.8	-7.7 ± 0.8  ([4+2] cycloaddition)
[SiH3][C@]12CC[C@H]1C1C=CN2C=C1	39.1 ± 0.8	12.5 ± 0.8  ([4+2] cycloaddition)
C1=CC([SiH2]C2=CCC2)C=NC1	41.3 ± 0.8	1.1 ± 0.8  (addition)
C1=CC([SiH2]C2=CCC2)N=CC1	44.6 ± 0.8	1.7 ± 0.8  (addition)
[SiH3]C1=CC[C@H]1[C@@H]1C=CC=NC1	47.6 ± 0.8	7.6 ± 0.8  (addition)

FC1=CCC1.c1ccncc1
F[C@]12CC[C@H]1[C@H]1C=C[C@@H]2C=N1	29.9 ± 0.8	-12.2 ± 0.8  ([4+2] cycloaddition)
F[C@]12CC[C@H]1C1C=CN2C=C1	41.9 ± 0.8	4.4 ± 0.8  ([4+2] cycloaddition)
FC1(N2C=CC=CC2)C=CC1	49.4 ± 0.9	9.1 ± 0.8  (addition)
FC1=CC[C@H]1[C@@H]1C=CN=CC1	51.5 ± 0.8	7.8 ± 0.8  (addition)
F[C@]1([C@H]2C=CN=CC2)C=CC1	52.1 ± 0.8	7.5 ± 0.8  (addition)
FC1=CC[C@H]1[C@H]1C=CC=NC1	52.5 ± 0.8	8.2 ± 0.8  (addition)
F[C@]1([C@@H]2C=CN=CC2)C=CC1	52.5 ± 0.8	7.2 ± 0.8  (addition)
FC1=C(C2C=CCC=N2)CC1	52.7 ± 0.8	7.3 ± 0.8  (addition)
F[C@]1([C@@H]2CC=CC=N2)C=CC1	54.6 ± 0.8	6.1 ± 0.8  (addition)

CC1=CCC1.c1ccncc1
C[C@]12CC[C@H]1[C@@H]1C=C[C@H]2C=N1	29.6 ± 0.8	-9.4 ± 0.8  ([4+2] cycloaddition)
C[C@]12CC[C@H]1[C@@H]1C=C[C@H]2N=C1	29.8 ± 0.8	-9.3 ± 0.8  ([4+2] cycloaddition)
C[C@]1([C@H]2CC=CC=N2)C=CC1	48.1 ± 0.8	10.5 ± 0.8  (addition)
C[C@]1([C@H]2C=CC=CN2)C=CC1	49.8 ± 0.8	9.2 ± 0.8  (addition)
CC1=CC[C@H]1[C@H]1C=NC=CC1	50.2 ± 0.8	8.0 ± 0.8  (addition)
C[C@]1([C@@H]2CC=CC=N2)C=CC1	52.4 ± 0.8	8.9 ± 0.8  (addition)

C=CCC1=CCC1.c1ccncc1
C=CC[C@]12CC[C@H]1[C@@H]1C=C[C@H]2C=N1	29.6 ± 0.9	-9.9 ± 0.9  ([4+2] cycloaddition)
C=C/C=C1/CC[C@H]1[C@@H]1C=CC=NC1	48.6 ± 0.9	1.0 ± 0.9  (addition)

C=CC1=CCC1.c1ccncc1
C1=C[C@H]2C[C@@H](C3=CCC3)[C@@H]1C=N2	29.9 ± 0.9	-1.9 ± 0.9  ([4+2] cycloaddition)

ClC1=CCC1.c1ccncc1
Cl[C@]12CC[C@H]1[C@H]1C=C[C@@H]2C=N1	29.8 ± 0.8	-10.8 ± 0.8  ([4+2] cycloaddition)
Cl[C@]12CC[C@H]1[C@@H]1C=C[C@H]2N=C1	30.0 ± 0.8	-11.0 ± 0.8  ([4+2] cycloaddition)
ClC1=CC[C@H]1[C@H]1C=NC=CC1	49.1 ± 0.8	8.3 ± 0.8  (addition)
Cl[C@]1([C@H]2C=NC=CC2)C=CC1	53.6 ± 0.8	8.8 ± 0.8  (addition)

N#CC1=CCC1.c1ccncc1
N#C[C@]12CC[C@H]1[C@H]1C=C[C@@H]2N=C1	28.0 ± 0.8	-8.6 ± 0.9  ([4+2] cycloaddition)
C1=C[C@H]2C=N[C@@H]1N=C2C1=CCC1	41.5 ± 0.8	14.2 ± 0.8  ([4+2] cycloaddition)
N#C[C@]1([C@@H]2C=NC=CC2)C=CC1	51.8 ± 0.9	11.0 ± 0.8  (addition)
C1=N[C@H]2C=NC=C[C@H]2[C@@H]2CCC=12	62.2 ± 0.8	50.5 ± 0.9  ([4+2] cycloaddition)
C1=N[C@H]2N=CC=C[C@H]2[C@H]2CCC=12	63.4 ± 0.8	54.1 ± 0.9  ([4+2] cycloaddition)
N=C=C1CCC1c1ccccn1	69.8 ± 0.8	-1.8 ± 0.8  (addition)
N#CC1=C[C@H]([C@@H]2C=CCN=C2)C1	71.2 ± 0.9	9.2 ± 0.9  (addition)

COCC1=CCC1.c1ccncc1
COC[C@]12CC[C@H]1[C@@H]1C=C[C@H]2C=N1	27.2 ± 0.9	-12.0 ± 0.9  ([4+2] cycloaddition)
CO/C=C1\CC[C@H]1[C@H]1C=CN=CC1	50.9 ± 0.9	3.9 ± 0.9  (addition)
CO/C=C1/CC[C@H]1[C@@H]1CC=CC=N1	52.2 ± 0.9	2.3 ± 0.9  (addition)

CC#CC1=CCC1.c1ccncc1
CC#C[C@]12CC[C@H]1[C@H]1C=C[C@@H]2C=N1	28.1 ± 0.9	-7.2 ± 0.9  ([4+2] cycloaddition)
CC1=C=C2CC[C@H]2[C@@H]2C=CN=C[C@H]12	45.4 ± 0.9	19.4 ± 0.9  ([4+2] cycloaddition)

COC1=CCC1.c1cc[nH]c1
COC1(C2C=CN=C2)CCC1	43.4 ± 0.8	-6.8 ± 0.8  (addition)
COC1=CC[C@H]1[C@H]1CC=CN1	48.7 ± 0.8	-1.1 ± 0.8  (addition)
CO[C@H]1CC[C@@H]1n1cccc1	76.0 ± 0.8	-21.4 ± 0.8  (addition)
C=C(CCc1ccc[nH]1)OC	90.1 ± 2.2	-32.8 ± 0.8